Isomers by computed energy, kcal/mol (gas phase, electronic energies; best shapes found)

isomer,energy
CC1C(N)=NC=CN1OCO,0.0
CC1C(=N)NC=CN1OCO,1.1 ± 0.8
CC1=C(N)N=CCN1OCO,10.3 ± 0.8
C[C@H]1[C@H](N)N=C[C@H]2[C@H](O)ON12,11.2 ± 0.8
C/C=C(N)/N=C\C=N\OCO,15.2 ± 0.8
N[C@]12C[C@H]1N(OCO)CC=N2,22.8 ± 0.8

---

isomer,energy
C[C@H]1[C@H](CN)NCN1S,0.0
C/C(=C\CN)N(S)CN,10.7 ± 0.6
C[C@H]([C@H]1CN1)N(S)CN,23.6 ± 0.6
C/C(=[C-]\C[NH3+])N(S)CN,81.2 ± 0.6

---

isomer,energy
C=C1CCOC(=S)C1,0.0
C=CC(=C)CC(=O)S,0.4 ± 0.6
C=CC(=C)CC(O)=S,3.0 ± 0.6
S=C1OCC[C@H]2C[C@@H]12,4.8 ± 0.6
C=C(CC=O)CC=S,14.3 ± 0.6
C=C(C=C=S)CCO,21.2 ± 0.6

---

isomer,energy
C=C1C(N)=CCN1C,0.0
C=C/C(N)=C1/CN1C,41.1 ± 0.6
C=CC1(N)C(=C)N1C,41.7 ± 0.6
C/C=C(\[NH-])C1=[N+](C)C1,86.8 ± 2.1